Computed reactions, easiest found (gas phase, electronic energies; reactants and products apart; closed-shell steps only)

From COC1(Cl)CCC1(C)C
* COC1=CCC1(C)C.Cl, barrier 1.66 ± 0.03 eV, energy change 0.92 ± 0.03 eV  (loss of hydrogen chloride)
* C=C(C)C(Cl)(CC)OC, barrier 3.04 ± 0.09 eV, energy change 0.00 ± 0.03 eV
* CCCC(C)(C)C(=O)Cl, barrier 4.57 ± 0.03 eV, energy change -1.20 ± 0.03 eV


From CCC(F)(Cl)C(=S)C(N)=O
* CCC(F)(Cl)C(=S)C(=N)O, barrier 2.09 ± 0.03 eV, energy change 0.61 ± 0.03 eV  ([1,3] hydrogen shift)
* CC[C@](F)(Cl)[C@@]1(S)OC1=N, barrier 2.21 ± 0.03 eV, energy change 1.59 ± 0.03 eV
* N/C(O)=C1/SCCC1(F)Cl, barrier 2.99 ± 0.03 eV, energy change 0.01 ± 0.03 eV
* C/C=C(\Cl)C(=S)C(N)=O.F, barrier 3.00 ± 0.03 eV, energy change 0.40 ± 0.03 eV  (loss of hydrogen fluoride)
* CCC(F)(Cl)C=S.N=C=O, barrier 3.51 ± 0.03 eV, energy change 0.71 ± 0.03 eV  (loss of isocyanic acid)


From N#C[C@](N)(Br)[C@H](O)CN
* Br.N#CC(=N)C(O)CN, barrier 1.31 ± 0.03 eV, energy change 0.80 ± 0.03 eV  (loss of hydrogen bromide)
* N=C1NC[C@@H](O)[C@@]1(N)Br, barrier 2.83 ± 0.03 eV, energy change -0.40 ± 0.03 eV
* N#CC(N)(Br)/C=C/N.O, barrier 3.60 ± 0.03 eV, energy change 0.64 ± 0.03 eV  (loss of water)
* CN.N#CC(N)(Br)C=O, barrier 4.22 ± 0.03 eV, energy change 1.04 ± 0.03 eV  (loss of methylamine)


From CCC1=NCC1(Br)N(C)C
* C=N/C(CC)=C(/Br)N(C)C, barrier 1.76 ± 0.03 eV, energy change 0.24 ± 0.03 eV  (ring opening)
* Br.CCC1=NC=C1N(C)C, barrier 2.07 ± 0.03 eV, energy change 2.34 ± 0.03 eV  (loss of hydrogen bromide)
* C=NC.CCC1=C(Br)CN1, barrier 3.04 ± 0.03 eV, energy change 1.45 ± 0.03 eV


From O=C(/C=C(/[O-])COc1ccccc1)CCO
* O=C(CCO)/C(=C/[O-])COc1ccccc1, barrier 5.45 ± 0.03 eV, energy change -0.04 ± 0.03 eV


From C[C@H]1[C@H](C)C(=S)[C@H]1N
* C/C=C(\[S-])C(C)C=[NH2+], barrier 1.81 ± 0.03 eV, energy change 1.07 ± 0.02 eV
* C[C@H]1[C@H](C)[C@@]2(S)N[C@@H]12, barrier 2.13 ± 0.02 eV, energy change 0.70 ± 0.02 eV
* C=C[C@H](C)[C@H](N)C=S, barrier 2.76 ± 0.02 eV, energy change 0.13 ± 0.02 eV
* C[C@H](C=N)[C@H](C)C=S, barrier 3.11 ± 0.09 eV, energy change -0.12 ± 0.02 eV


From C#C[SiH2]C.C[C@]12CN1[C@@H]2S
* C#C[SiH](C)NC/C(C)=C/S, barrier 1.63 ± 0.03 eV, energy change -3.00 ± 0.03 eV


From BrC1CCSN1.N#C/C=N\C=O
* N#C[C@H](NC=O)N1SCC[C@H]1Br, barrier 1.12 ± 0.04 eV, energy change -1.37 ± 0.04 eV  (addition)
* N#C[C@H](/N=C\O)[C@@]1(Br)CCSN1, barrier 1.96 ± 0.04 eV, energy change -1.09 ± 0.04 eV  (addition)


From C[C@](F)(Br)[C@@](O)(ON)[C@@H]1C=N1
* C[C@](F)(Br)C(=O)[C@@H]1C=N1.NO, barrier 2.17 ± 0.03 eV, energy change 0.52 ± 0.03 eV


From C=C(O)C(C)(C)CC(=O)CC
* C=C1OC(O)(CC)CC1(C)C, barrier 1.71 ± 0.02 eV, energy change -0.26 ± 0.02 eV
* CCC(=O)CC(C)(C)C(C)=O, barrier 2.49 ± 0.02 eV, energy change -0.55 ± 0.02 eV  ([1,3] hydrogen shift)
* C=C(O)C(C)(C)/C=C(\O)CC, barrier 3.16 ± 0.02 eV, energy change 0.39 ± 0.02 eV  ([1,3] hydrogen shift)
* CCC(=O)C[C@]1(C)C[C@@]1(C)O, barrier 3.38 ± 0.02 eV, energy change 0.44 ± 0.02 eV
* C=C.C=C(O)C(C)(C)CC=O, barrier 3.69 ± 0.02 eV, energy change 1.47 ± 0.02 eV  (loss of ethylene)
* C=C(O)C(C)(C)C=C=O.CC, barrier 3.88 ± 0.02 eV, energy change 1.27 ± 0.02 eV  (loss of ethane)
* C=C=O.CCC(=O)CC(C)C, barrier 4.09 ± 0.02 eV, energy change 0.73 ± 0.02 eV  (loss of ketene)


From CC(C)(SN)C1=C(F)CS1
* C=C(F)C(=S)C(C)(C)SN, barrier 1.32 ± 0.03 eV, energy change 0.04 ± 0.03 eV  (ring opening)
* CC(C)=C=C(F)CSSN, barrier 2.62 ± 0.03 eV, energy change 0.31 ± 0.03 eV
* CC1(C)SN/C1=C(/F)CS, barrier 3.00 ± 0.03 eV, energy change 0.38 ± 0.03 eV


From C/[O+]=C\C(C)C
* COC[C+](C)C, barrier 1.17 ± 0.01 eV, energy change 0.70 ± 0.01 eV  ([1,2] hydrogen shift)